Calculated reaction energies (gas phase, no zero-point energy; reactants and products apart; closed-shell steps only; ±0.6 kcal/mol)

C[NH:1][CH2:2][S:3]/C(F)=[CH:4]/Cl>>C[N:1]=[CH2:2].FC(=[S:3])[CH2:4]Cl
broken N1–H5, C2–S3; formed C4–H5
reaction energy +13.9 kcal/mol

CN[CH2:1][S:2]/C(F)=[CH:3]/Cl>>CN[CH2:1][CH:3](Cl)C(F)=[S:2]
broken C1–S2; formed C1–C3
reaction energy -7.8 kcal/mol

C[NH:1]C[S:2]/[C:3](F)=C/Cl>>C[NH+:1](C[S-:2])/[C:3](F)=C/Cl
broken S2–C3; formed N1–C3
reaction energy +30.9 kcal/mol

C[NH:1][CH2:2][S:3]/[C:4](F)=C/Cl>>C[NH:1]/[C:4](F)=C/Cl.[CH2:2]=[S:3]
broken N1–C2, S3–C4; formed N1–C4
reaction energy +21.8 kcal/mol

F/C([S:4][CH2:3][NH:2][CH3:1])=[CH:5]\Cl>>FC(=[S:4])[CH:5](Cl)[CH3:1].[NH:2]=[CH2:3]
broken C1–N2, C3–S4; formed C1–C5
reaction energy +7.1 kcal/mol

C1C[O:3][CH:2]([OH:1])NO1>>C(C[OH:3])ON[CH:2]=[O:1]
broken O1–H4, C2–O3; formed O3–H4
reaction energy -1.1 kcal/mol

C1CO[NH:3][CH:2]([OH:1])O1>>C(CO[NH2:3])O[CH:2]=[O:1]
broken O1–H4, C2–N3; formed N3–H4
reaction energy -4.8 kcal/mol

C1CO[NH:3][CH:2]([OH:1])O1>>C1CO[N:3]=[CH:2]O1.[OH2:1]
broken O1–C2, N3–H4; formed O1–H4
reaction energy +4.8 kcal/mol

O[CH:1]1[NH:2]OCC[O:3]1>>O/[CH:1]=[N:2]/OCC[OH:3]
broken C1–O3, N2–H4; formed O3–H4
reaction energy +0.2 kcal/mol

O[CH:1]1[NH:2]OCC[O:3]1>>O/[CH:1]=[N:2]\OCC[OH:3]
broken C1–O3, N2–H4; formed O3–H4
reaction energy -4.6 kcal/mol

C1C[O:4][NH:3][CH:2]([OH:1])O1>>C1C[O:4][CH:2]([NH:3][OH:1])O1
broken O1–C2, N3–O4; formed O1–N3, C2–O4
reaction energy +0.3 kcal/mol

C[C@H](O)[C@H](S)[NH2:3].O=[C:1]1CN[N:2]1F>>C[C@H](O)[C@H](S)[NH:3][C:1](=O)CN[NH:2]F
broken C1–N2, N3–H4; formed C1–N3, N2–H4
reaction energy -41.5 kcal/mol

C[C@H](O)[C@@H](N)[SH:3].O=[C:1]1CN[N:2]1F>>C[C@H](O)[C@@H](N)[S:3][C:1](=O)CN[NH:2]F
broken C1–N2, S3–H4; formed C1–S3, N2–H4
reaction energy -33.2 kcal/mol

C[C@H](O)[C@H](S)[NH2:3].FN1NC[C:2]1=[O:1]>>C[C@H](O)[C@H](S)[NH:3][C@@:2]1([OH:1])CNN1F
broken N3–H4; formed O1–H4, C2–N3
reaction energy -8.7 kcal/mol

C=[C:1]1/C(=C(\C)N=[C:3]=O)[O:2]1>>C=[C:1]=C1C(C)=N[C:3](=O)[O:2]1
broken C1–O2; formed O2–C3
reaction energy -33.6 kcal/mol

CN[CH:1]1C=C(CF)C(PS)=[CH:2]1>>CN[C:1]1=CC(CF)=C(PS)[CH2:2]1
broken C1–H3; formed C2–H3
reaction energy -10.9 kcal/mol

CN[CH:1]1C=C(PS)C(CF)=[CH:2]1>>CN[C:1]1=CC(PS)=C(CF)[CH2:2]1
broken C1–H3; formed C2–H3
reaction energy -9.5 kcal/mol

CNC1C=C(CF)C(P[SH:1])=[CH:2]1>>CNC1C=C(CF)C(=[PH]=[S:1])[CH2:2]1
broken S1–H3; formed C2–H3
reaction energy +0.8 kcal/mol

FC[C:4]1=C[CH:3]([NH:2][CH3:1])C=C1PS>>FC[CH:4]1C=[CH:3]C=C1PS.[CH2:1]=[NH:2]
broken C1–H5, N2–C3; formed C4–H5
reaction energy +13.1 kcal/mol

CNC1C=C(CF)C([PH:1]S)=[CH:2]1>>CNC1C=C(CF)/C(=[P:1]\S)[CH2:2]1
broken P1–H3; formed C2–H3
reaction energy -5.3 kcal/mol

C=[C:1]=C(Br)C#N.FC1(Cl)C[NH:2]1>>C=[C:1]([C-](Br)C#N)[NH+:2]1CC1(F)Cl
formed C1–N2
reaction energy +12.9 kcal/mol